Loss of chloromethane: 4 computed examples (electronic energies, gas phase; products apart; closed-shell steps only)

(barrier, reaction energy; kJ/mol)
COC(C)(Cl)N(C)S>>CC(=O)N(C)S.CCl  231 ± 2  -31 ± 2
COC(C)(Cl)N(C)S>>CCl.CO/C(C)=N/S  302 ± 2  26 ± 2
CSSC(Cl)SC>>CCl.CSC=S=S  336 ± 3  113 ± 2
N[C@H]1CCC[C@H]1CCl>>CCl.NC1C=CCC1  374 ± 9  97 ± 2